Isomers by computed energy, kJ/mol (gas phase, electronic energies; best shapes found; ±3 kJ/mol)

| isomer | energy |
|---|---|
| CCC(N)(O)C(=O)CS | 0 |
| CC[C@]1(N)O[C@@]1(O)CS | 69 |
| CC[C@]1(O)N[C@@]1(O)CS | 86 |

| isomer | energy |
|---|---|
| CC1=CC(CN)=CCC1=O | 0 |
| C=C1C=C(CN)C(C)C1=O | 26 |
| C=C/C(=C\C(C)=C=O)CN | 136 |

| isomer | energy |
|---|---|
| CC(=N)C(=O)C(N)F | 0 |
| CC(=N)/C(O)=C(/N)F | 14 |
| CC(=N)[C@]1(O)N[C@H]1F | 86 |
| CC1=N[C@]1(O)[C@@H](N)F | 93 |

| isomer | energy |
|---|---|
| CC1=C[C@H](C)C[C@@H](Cl)N1 | 0 |
| CC1=C[C@](C)(Cl)[C@@H](N)C1 | 18 |
| C/C(Cl)=C/C(C)CC=N | 88 |
| C/C(Cl)=C/C(C)/C=C/N | 96 |
| C=CNC(C)(Cl)/C=C/C | 107 |

| isomer | energy |
|---|---|
| C=C1BC2(CCC2)C(C)=C1 | 0 |
| C#CBC(CC=C)=C(C)C | 83 |
| C#CBC1(C(=C)C)CCC1 | 117 |
| C[C@]12C[C@H]1C=BC21CCC1 | 188 |

| isomer | energy |
|---|---|
| C[C@H]1CC[C@@](C)(F)N1 | 0 |
| C=C(F)CCC(C)N | 92 |
| C[C@H](N)C[C@@H]1C[C@@H]1F | 141 |